Calculated reactions, lowest barriers found (gas phase, no zero-point energy; closed-shell steps only)

N#C[C@@]12C[C@@H]1CON2
* C=CC/C(C#N)=[NH+]/[O-], barrier 178 ± 3 kJ/mol   energy change +4 ± 2 kJ/mol
* N#CC(=N)CCC=O, barrier 178 ± 2 kJ/mol   energy change -198 ± 2 kJ/mol
* N#C[C@@]1(N)C[C@@H]1C=O, barrier 241 ± 9 kJ/mol   energy change -155 ± 2 kJ/mol
* CC1CON=C1C#N, barrier 302 ± 3 kJ/mol   energy change -92 ± 2 kJ/mol
* C=C1CONC1=C=N, barrier 467 ± 2 kJ/mol   energy change +95 ± 2 kJ/mol